Easiest reactions found, calculated (electronic energies, gas phase; relative to separate molecules; ±3 kJ/mol)

NCC1=CCO1.OCOC=S

| product | reaction energy (kJ/mol) | barrier (kJ/mol) |
|---|---|---|
| N/C=C1\OC[C@H]1[C@@H](S)OCO | -81 | 106 |
| NCC1(OCOC=S)CCO1 | -94 | 148 |
| NCC1(SCOCO)C=CO1 | -27 | 171 |